Calculated reactions (electronic energies, gas phase; relative to separate molecules; machine-learned potential)

Start: C[C@H](F)[C@@](O)(Cl)CC=O
  CC(F)C(=O)CC=O.Cl   barrier 162 ± 3 kJ/mol
  C=CO.CC(F)C(=O)Cl   barrier 162 ± 3 kJ/mol
  C/C(F)=C(/O)CC=O.Cl   barrier 186 ± 3 kJ/mol
  C[C@H](F)[C@@](O)(Cl)/C=C/O   barrier 293 ± 3 kJ/mol
  C[C@](F)(Cl)[C@@H](O)CC=O   barrier 317 ± 3 kJ/mol

Start: C#C[C@]12NOC[C@H]1O2
  C1=COC2CONC=12   barrier 152 ± 3 kJ/mol
  C#CC(=N)OCC=O   barrier 183 ± 2 kJ/mol
  C#CC1=NOCC1O   barrier 214 ± 2 kJ/mol
  C#C[C-]1NOCC=[O+]1   barrier 250 ± 9 kJ/mol
  C=C=C1NOCC1=O   barrier 285 ± 2 kJ/mol

Start: Fc1nsos[nH]c1=S.NC1CCCC1
  FC1=NSOSNC1(S)NC1CCCC1   barrier 110 ± 4 kJ/mol
  NSOS/N=C(/F)C(=S)NC1CCCC1   barrier 192 ± 4 kJ/mol
  N[C@H]1CCC[C@@H]1[C@]1(S)NSOSN=C1F   barrier 308 ± 4 kJ/mol

Start: CCC(N)(O)C(=O)F
  CCC(N)=O.F.[C-]#[O+]   barrier 152 ± 2 kJ/mol
  CCC(=O)C(=O)F.N   barrier 166 ± 2 kJ/mol
  CCC(=N)C(=O)F.O   barrier 251 ± 2 kJ/mol